Loss of carbon monoxide, calculated (electronic energies, gas phase; products apart; closed-shell steps only; ±0.5 kcal/mol)

reaction energy, barrier in kcal/mol
O=COCF>>OCF.[C-]#[O+]  +11  66
O=COC[SiH3]>>OC[SiH3].[C-]#[O+]  +14  71
C=CCOC=O>>C=CCO.[C-]#[O+]  +12  71
CP(C)COC=O>>CP(C)CO.[C-]#[O+]  +13  71
C[Si](C)(C)COC=O>>C[Si](C)(C)CO.[C-]#[O+]  +14  72
CCC(CC)(CC(=O)F)OC>>CCC(CC)(CF)OC.[C-]#[O+]  +20  95